Loss of methanol: 12 computed examples (electronic energies, gas phase; products apart; closed-shell steps only; ±0.03 eV)

(reaction energy, barrier; eV)
- COC(C)(NN)C(N)=O → C/C(=N/N)C(N)=O.CO: +0.51, 2.45
- CO[C@@](Br)(SN)[C@@H](C)N=O → C/C(N=O)=C(\Br)SN.CO: +0.67, 2.70
- COC1(N)CO1 → CO.N=C1CO1: +1.00, 2.65
- COC(S)N1CCCNC1 → CO.S=CN1CCCNC1: -0.04, 1.90
- C=CCC(O)(OC)PC → C=CC/C(O)=P/C.CO: +0.65, 2.40
- COC1(CCO)CN1 → CO.OCCC1=CN1: +2.64, 3.78
- C/C=C/C(CC)(CCl)OC → C/C=C(/C=C/C)CCl.CO: +0.53, 2.94
- CC[C@@H]([C@@H](C)F)[C@@H](N)OC → CC[C@H](C=N)[C@@H](C)F.CO: +0.71, 2.44
- CO[C@@H](O)[C@H](C)SN → CC(C=O)SN.CO: +0.74, 2.10
- COC(C)(S)CCO → CC(=S)CCO.CO: +0.61, 1.74
- COC(C)(C)C(=O)NP → C=C(C)C(=O)NP.CO: +0.85, 3.14
- COCPC(C)(C)N → C=PC(C)(C)N.CO: +0.62, 2.28